Easiest reactions found, calculated (electronic energies, gas phase; relative to separate molecules; closed-shell steps only)

From C#Cc1ccc(Cl)cc1.N
→ [CH-]=C([NH3+])c1ccc(Cl)cc1: barrier 38.9 ± 0.7 kcal/mol   energy change 35.6 ± 0.7 kcal/mol
→ NC=C=C1C=CC(Cl)=CC1: barrier 58.9 ± 0.7 kcal/mol   energy change 14.6 ± 0.7 kcal/mol
→ C#C[C@]1(N)C=C[C@H](Cl)C=C1: barrier 64.4 ± 0.7 kcal/mol   energy change 24.8 ± 0.7 kcal/mol
→ C#CC1=CC=C(Cl)CC1N: barrier 65.9 ± 0.7 kcal/mol   energy change 15.3 ± 0.7 kcal/mol
→ C#CC1=CC=C(Cl)C(N)C1: barrier 69.1 ± 0.7 kcal/mol   energy change 15.4 ± 0.7 kcal/mol
→ C#CC1(N)C=CC(Cl)=CC1: barrier 74.3 ± 0.7 kcal/mol   energy change 22.7 ± 0.7 kcal/mol

* * *

From C#CCN.N
→ NC[C-]1C[NH2+]1: barrier 81.7 ± 2.0 kcal/mol   energy change 31.8 ± 0.4 kcal/mol

* * *

From C#CS.N
→ [CH-]=C([NH3+])S: barrier 36.8 ± 0.3 kcal/mol   energy change 31.9 ± 0.3 kcal/mol
→ NC[C]S: barrier 65.9 ± 2.0 kcal/mol   energy change 14.7 ± 0.3 kcal/mol